Computed reactions, easiest found (gas phase, electronic energies; relative to separate molecules; ±5 kJ/mol)

reaction, barrier, reaction energy (kJ/mol)
N#Cc1ccc(C2CO2)cc1.c1c[nH]cn1 >> N#C[C@]12C=C[C@]([C@@H]3CO3)(C=C1)[C@@H]1NC=N[C@@H]12  171  85